Computed barriers and reaction energies (gas phase, electronic energies; reactants and products apart; closed-shell steps only)

reactant: CO[C@@:1]12C(=C[N:2]1S)CC[C@@H]2C
product: CO[C:1]1=C(/C=[N:2]/S)CCC1C
bonds: broken C1–N2
reaction energy: -131 ± 3 kJ/mol
barrier: 56 ± 3 kJ/mol

reactant: CO[C@@]12[C@@H](C)CC[C:1]1=CN2[SH:2]
product: CO[C@@]12[C@@H](C)CC[C@@H:1]1C=[N+]2[S-:2]
bonds: broken S2–H3; formed C1–H3
reaction energy: -95 ± 3 kJ/mol
barrier: 207 ± 3 kJ/mol

reactant: CO[C@@:1]12[C@@H](C)CC[C:2]1=[CH:3][N:4]2S
product: CO/[C:1](C(C)CC[C:2]#[CH:3])=[N:4]\S
bonds: broken C1–C2, C3–N4
reaction energy: -14 ± 3 kJ/mol
barrier: 254 ± 9 kJ/mol

---

reactant: OC[C:1]1(O)C=[CH:2]1.PN1CC1N=[S:3]
product: OC/[C:1](O)=C\[CH-:2]/[S+:3]=N\C1CN1P
bonds: broken C1–C2; formed C2–S3
reaction energy: -217 ± 9 kJ/mol
barrier: 40 ± 9 kJ/mol

---

reactant: ClCOCN=[CH2:3].S/[N:2]=N/C#[N:1]
product: S[N:2](N=C=[NH:1])/[CH:3]=N\COCCl
bonds: broken C3–H4; formed N1–H4, N2–C3
reaction energy: -67 ± 3 kJ/mol
barrier: 275 ± 3 kJ/mol

---

reactant: C1N[C:3](=[S:2])NS1.CC(O)N[PH:1]C
product: C[C@@H](O)N[P:1](C)[S:2][C@H:3]1NCSN1
bonds: broken P1–H4; formed P1–S2, H4–C3
reaction energy: -74 ± 4 kJ/mol
barrier: 155 ± 4 kJ/mol

reactant: CPNC(C)[OH:1].S=[C:2]1NCS[NH:3]1
product: CPN[C@H](C)[O:1][C@@:2]1([S-])NCS[NH2+:3]1
bonds: broken O1–H4; formed O1–C2, H4–N3
reaction energy: 80 ± 4 kJ/mol
barrier: 176 ± 4 kJ/mol

---

reactant: C1NC[C:2]2(C1=[O:1])[CH2:3][NH:4]2
product: C1NC[C:2]([N:4]=[CH2:3])=C1[OH:1]
bonds: broken C2–C3, N4–H5; formed O1–H5
reaction energy: -3 ± 2 kJ/mol
barrier: 228 ± 2 kJ/mol

reactant: O=[C:1]1CNC[C:2]12[CH2:3][NH:4]2
product: O=[C:1]1CNC[C:2](=[NH:4])[CH2:3]1
bonds: broken C1–C2, C3–N4; formed C1–C3
reaction energy: -73 ± 2 kJ/mol
barrier: 255 ± 9 kJ/mol

reactant: O=C1CN[CH2:1][C:2]12C[NH:3]2
product: O=C1CN[CH:1]=[C:2]1C[NH2:3]
bonds: broken C1–H4, C2–N3; formed N3–H4
reaction energy: -89 ± 2 kJ/mol
barrier: 287 ± 9 kJ/mol

reactant: C1NC12CN[CH2:2]C2=[O:1]
product: C1NC12CN[CH:2]=C2[OH:1]
bonds: broken C2–H3; formed O1–H3
reaction energy: 52 ± 2 kJ/mol
barrier: 348 ± 2 kJ/mol

reactant: C1NC12C[NH:3]C[C:2]2=[O:1]
product: C1N[C@]12C[N:3]1C[C@@:2]21[OH:1]
bonds: broken N3–H4; formed O1–H4, C2–N3
reaction energy: 175 ± 2 kJ/mol
barrier: 371 ± 2 kJ/mol

reactant: O=[C:1]1C2(CN2)C[NH:3][CH2:2]1
product: O=[CH:1]C1(C[N:3]=[CH2:2])CN1
bonds: broken C1–C2, N3–H4; formed C1–H4
reaction energy: 68 ± 2 kJ/mol
barrier: 409 ± 9 kJ/mol

---

reactant: CCN(C)[C:1](C)([OH:2])[OH:3]
product: CCN(C)[C:1](C)=[O:2].[OH2:3]
bonds: broken C1–O3, O2–H4; formed O3–H4
reaction energy: -33 ± 2 kJ/mol
barrier: 126 ± 2 kJ/mol

reactant: CCN(C)[C:1](O)([CH3:2])[OH:3]
product: CCN(C)[C:1](O)=[CH2:2].[OH2:3]
bonds: broken C1–O3, C2–H4; formed O3–H4
reaction energy: 68 ± 2 kJ/mol
barrier: 213 ± 3 kJ/mol

reactant: CCN(C)[C:1](O)([CH3:2])[OH:3]
product: CCN(C)[C:1](O)=[O:3].[CH4:2]
bonds: broken C1–C2, O3–H4; formed C2–H4
reaction energy: -67 ± 2 kJ/mol
barrier: 276 ± 2 kJ/mol

reactant: C[N:2](C[CH3:1])[C:3](C)(O)[OH:4]
product: C[C:3](O)=[O:4].C[NH:2]C[CH3:1]
bonds: broken C1–H5, N2–C3, O4–H6; formed C1–H6, N2–H5
reaction energy: -13 ± 2 kJ/mol
barrier: 279 ± 2 kJ/mol

reactant: CC[N:1]([CH3:2])[C:3](C)(O)[OH:4]
product: CC/[N:1]=[C:3](\C)O.[CH3:2][OH:4]
bonds: broken N1–C2, C3–O4; formed C2–O4
reaction energy: 54 ± 2 kJ/mol
barrier: 389 ± 2 kJ/mol

---

reactant: C[C@]1([SH:1])OC[C@@H]2C1=[N:2]2
product: C[C@]1([S-:1])OC[C@@H]2C1=[NH+:2]2
bonds: broken S1–H3; formed N2–H3
reaction energy: 149 ± 9 kJ/mol
barrier: 153 ± 9 kJ/mol

---

reactant: C/C(=[N:1]\C)[SiH:2](C)Cl
product: C/C([NH:1]C)=[Si:2](/C)Cl
bonds: broken Si2–H3; formed N1–H3
reaction energy: 97 ± 2 kJ/mol
barrier: 209 ± 2 kJ/mol